Computed activation energies (electronic energies, gas phase; relative to separate molecules; closed-shell steps only)

product, barrier (kcal/mol)

**O=C1OCC=C2SC12**
C=CC1=[S+]C1C(=O)[O-]	33.5 ± 0.6
O=C1CC(=S)C=CO1	53.2 ± 2.1
OC1=C2SC2=CCO1	74.9 ± 0.6
O=C/C=C1/SC1C=O	76.0 ± 0.6

**CN=C=C([SiH3])OCO**
C/N=C/C(=O)[SiH3].C=O	42.9 ± 0.6
C/N=C1\OCOC1[SiH3]	43.4 ± 0.6
C=O.CN=C=C(O)[SiH3]	49.8 ± 0.6
CNC#C[SiH3].O=CO	51.7 ± 0.6

**C=C(/C=C(/C)ON)/C=N/CC**
CC/N=C/C(=C/C(C)=O)CN	30.4 ± 2.1
C=C(/C=C(C)\C=N\CC)ON	82.1 ± 0.8

**CC1CCC=NO1**
C=CC.C=CN=O	65.1 ± 0.5
C=CCC/C=N\O	65.7 ± 0.5
C=CCCCN=O	66.4 ± 0.5
C/C=C/C/C=N\O	79.8 ± 0.5
C/C=C/CCN=O	83.2 ± 0.5

**COC1=NC(C)=CN2CC12N**
COC1=C(N)CN=CC(C)=N1	6.1 ± 0.8
COC1=NC(C)=CNCC1=N	56.8 ± 0.8
CO[C@@H]1N=C(C)[C@H]2[C@H]3N2[C@]13N	95.4 ± 2.2

**C[C@@H]1CN[C@](C)(O)C1**
CC(=O)CC(C)CN	38.1 ± 0.6
CC1=NCC(C)C1.O	46.4 ± 0.6
C=C1CC(C)CN1.O	48.5 ± 0.6
CC1=CC(C)CN1.O	49.4 ± 0.6
C=C(O)CC(C)CN	67.7 ± 0.6
C.CC1CNC(=O)C1	75.2 ± 0.6
C/C(O)=N/CC(C)C	91.6 ± 0.6
C.CC1CN=C(O)C1	95.2 ± 0.6

**C=C(O)C/C=C/N**
NC1CCC(=O)C1	47.2 ± 0.5

**OC#COC=S.OCN1NC1O**
OC#CO[C@@H](S)O[C@@H]1NN1CO	29.3 ± 0.8
OC1OC[N+]2(NC2O)[C-]1OC=S	58.1 ± 0.9

**C=C[Si]1(SCO)NO1**
C=C[Si]1(O)NO1.C=S	28.9 ± 0.6
C[C@@H]1ON[Si@]12OCS2	48.3 ± 0.6
C1C[Si]2(NO2)SCO1	59.1 ± 0.6
C[C@@H]1OCS[Si@]12NO2	64.4 ± 0.6

**N/C=C(/F)CCCN**
N[C@@H]1NCCC[C@@H]1F	74.1 ± 2.1
C=N.CC/C(F)=C\N	111.2 ± 0.6

**C=C1N=C(C)COC1=O**
Cc1coc(=O)c(C)n1	63.7 ± 0.6
CC1=NC2=C(OC1)OC2	66.7 ± 0.6
C=C(C=O)/N=C(/C)C=O	76.3 ± 0.7
C=C1COC(=O)C(C)=N1	92.2 ± 0.6

**CC(C)(F)C(F)=C=O**
C=C(C)C(F)=C=O.F	53.1 ± 0.6
C[C@@]1(F)C[C@]1(F)C=O	53.2 ± 0.6
C[C@@]1(F)C[C@@]1(F)C=O	61.0 ± 2.1
CC1(F)CC(O)=C1F	78.5 ± 0.7
C=C(C)F.OC#CF	80.9 ± 0.6